Isomers, calculated energies in kcal/mol (gas phase, no zero-point energy; best shapes found)

isomer,energy
C#C/[Si-]=[NH+]\C(C)C#N,0.0
C#C[SiH]1N=C=C(C)N1,30.4 ± 2.1
C#C/[SiH]=N/[C]C(C)=N,38.6 ± 2.1

isomer,energy
CC1=[S+][C-](C)C(=N)/C1=N\C#N,0.0
C/C(C#N)=[S+]/C(C)=C/N=C=[N-],9.8 ± 2.1
CC#CN/C(=N\C#N)C(C)=S,11.9 ± 2.1
CC(=C=N)SC(C)=C=NC#N,25.5 ± 2.1

isomer,energy
CC1=NC[C@H](N)[C@H]1C,0.0
C=C1NC[C@H](N)[C@H]1C,7.5 ± 0.6
C/C=C(/C)NCC=N,20.6 ± 0.6
C=C1[NH2+]C[C-](N)C1C,85.4 ± 0.6

isomer,energy
CC(C)C(=O)C1=NNCC1C,0.0
CC(C)=C(N=N)C(=O)C(C)C,23.8 ± 0.8
CC1[C]N(C(=O)C(C)C)NC1,38.2 ± 0.8
C=[NH+][N-]/C(=C/C)C(=O)C(C)C,42.7 ± 0.8
CC(C)/C([O-])=C1\N[NH+]=CC1C,56.0 ± 2.2

isomer,energy
O=C(Br)C1(F)CCC1,0.0
C=CCC(F)C(=O)Br,0.9 ± 0.6
FC1=C(Br)OCCC1,7.2 ± 0.6
FCC1=C(Br)OCC1,8.0 ± 0.6
F[C@]12CC[C@H]1O[C@H]2Br,27.3 ± 0.6

isomer,energy
C=CC1=C(C#N)C1,0.0
C/C=C1C=C\1C#N,10.9 ± 0.5
[C-]#[N+]C1=C(C=C)C1,25.5 ± 0.5
C=C=C1CC1=C=N,35.8 ± 0.5
C=CC1=CC1=C=N,36.9 ± 0.5
C1=NCC=C2CC=12,54.5 ± 0.5

isomer,energy
C1=CCN=CC1,0.0
C1=N[C@H]2C[C@H]2C1,8.1 ± 0.4
C1=CN2CC2C1,19.2 ± 0.4

isomer,energy
C[C@H]1CC[C@@H](C#N)C1,0.0
C=C(C)CCCC#N,13.8 ± 0.6
C=C/C=N/CC(=C)C,37.6 ± 0.6
C=N/C=C/C/C=C\C,42.4 ± 0.6
C[C@H]1CC[C@@H]2N=C2C1,42.9 ± 0.6
C=CCC/C=C/N=C,43.4 ± 0.6
C[C@]12CC[C@@H]3[C@H]1N3C2,44.0 ± 0.6
CC1CCC=C=NC1,44.0 ± 0.6

isomer,energy
C[C@H]1C[C@@H](F)S1,0.0
CC(=S)CCF,0.4 ± 0.4
C/C(S)=C\CF,5.0 ± 0.4
C[C@]1(S)C[C@@H]1F,12.8 ± 0.4
CC1(SF)CC1,20.4 ± 0.4

isomer,energy
CN1CCNC1(N)CF,0.0
C=CN(C)C(N)(N)CF,8.6 ± 0.6
C[C@H]1N[C@](N)(CF)N1C,11.2 ± 0.6
C[C@H]1N[C@@](N)(CF)N1C,12.6 ± 0.6